Computed reactions, easiest found (gas phase, electronic energies; reactants and products apart; closed-shell steps only)

reactant: C=C1CC12C(=C)N2C#CCl
product: C=C1C=C1C(=C)N=C=CCl
barrier: 25.6 ± 0.7 kcal/mol
reaction energy: -33.1 ± 0.7 kcal/mol

reactant: C=C1CC12C(=C)N2C#CCl
product: C=C=C1CC(Cl)=C=NC1=C
barrier: 29.4 ± 0.7 kcal/mol
reaction energy: -47.3 ± 0.7 kcal/mol

reactant: C=C1CC12C(=C)N2C#CCl
product: C#CCC1=C(C)N1C#CCl
barrier: 52.1 ± 0.8 kcal/mol
reaction energy: 9.4 ± 0.7 kcal/mol

---

reactant: CCOC(=O)C(CC)=C(C)C
product: C=C(C)/C(CC)=C(\O)OCC
barrier: 39.5 ± 0.5 kcal/mol
reaction energy: 25.4 ± 0.4 kcal/mol

reactant: CCOC(=O)C(CC)=C(C)C
product: CCOC1=C(CC)C(C)(C)O1
barrier: 57.7 ± 0.5 kcal/mol
reaction energy: 34.6 ± 0.5 kcal/mol

reactant: CCOC(=O)C(CC)=C(C)C
product: C=C.CCC(C(=O)O)=C(C)C
barrier: 71.5 ± 0.4 kcal/mol
reaction energy: 18.0 ± 0.4 kcal/mol

---

reactant: CC(C)(C)CC(C)(N)N
product: CC(=N)CC(C)(C)C.N
barrier: 57.0 ± 0.6 kcal/mol
reaction energy: 7.1 ± 0.6 kcal/mol

reactant: CC(C)(C)CC(C)(N)N
product: C/C(N)=C\C(C)(C)C.N
barrier: 70.5 ± 0.6 kcal/mol
reaction energy: 13.6 ± 0.6 kcal/mol

reactant: CC(C)(C)CC(C)(N)N
product: C.CC(C)(C)CC(=N)N
barrier: 83.6 ± 0.6 kcal/mol
reaction energy: 1.3 ± 0.6 kcal/mol

---

reactant: CON1CNC1OC#N
product: CO/N=C/NCOC#N
barrier: 35.1 ± 0.6 kcal/mol
reaction energy: -21.5 ± 0.6 kcal/mol

---

reactant: C=C1C(=N)C1S.S=C=C1OCP1
product: C=C1/C(=[NH+]\C([S-])=C2/OCP2)C1S
barrier: 0.7 ± 0.8 kcal/mol
reaction energy: -21.9 ± 2.2 kcal/mol

reactant: C=C1C(=N)C1S.S=C=C1OCP1
product: SC1C2=C1NS/C(=C1/OCP1)C2
barrier: 10.9 ± 0.8 kcal/mol
reaction energy: -35.5 ± 0.9 kcal/mol

---

reactant: C[C@@H](N)[C@@H]1OP1
product: CC(N)/C=[PH+]\[O-]
barrier: 40.3 ± 2.1 kcal/mol
reaction energy: -7.5 ± 0.4 kcal/mol